Computed reactant, transition state and product (gas phase, electronic energies; ±4 kJ/mol)

C=C(C)CN(C)/C=C/C(F)(F)F → C=C(C)CC(/C=N\C)C(F)(F)F ([3,3] sigmatropic shift)

24
reactant, positions in Å
C 1.0 -2.0 -0.3
C 0.8 -0.7 -0.5
N 1.0 0.3 0.4
C 1.1 -0.0 1.8
C 0.4 1.6 0.0
C 0.9 -3.0 -1.4
F 0.5 -2.4 -2.6
F -0.0 -3.9 -1.1
F 2.0 -3.6 -1.6
C -1.1 1.7 -0.1
C -1.9 1.2 1.0
C -1.6 2.1 -1.3
H 1.2 -2.4 0.7
H 0.6 -0.3 -1.5
H 0.3 -0.6 2.2
H 2.0 -0.6 1.9
H 1.2 0.9 2.4
H 0.7 2.3 0.8
H 0.9 2.0 -0.9
H -1.7 0.1 1.2
H -1.7 1.7 1.9
H -3.0 1.3 0.8
H -1.0 2.5 -2.1
H -2.7 2.2 -1.4

24
transition state, 179 kJ/mol above the reactant
C 0.4 -1.2 -0.7
C 1.4 -0.2 -0.7
N 1.6 0.6 0.3
C 1.4 0.1 1.7
C 0.2 1.9 0.1
C 0.2 -2.1 -1.9
F 0.4 -1.5 -3.0
F -1.1 -2.6 -1.9
F 1.0 -3.1 -1.8
C -1.0 1.1 0.2
C -1.7 1.0 1.5
C -1.2 0.2 -0.9
H 0.0 -1.7 0.2
H 1.7 0.1 -1.7
H 0.5 -0.4 1.8
H 2.3 -0.6 1.9
H 1.5 0.9 2.4
H 0.5 2.6 0.9
H 0.5 2.2 -0.9
H -1.7 -0.1 1.8
H -1.2 1.5 2.3
H -2.7 1.3 1.4
H -0.9 0.5 -1.9
H -2.1 -0.4 -0.8

24
product, -12 kJ/mol relative to the reactant
C 0.0 -0.9 -0.7
C 1.5 -0.4 -0.8
N 2.3 -0.2 0.2
C 2.0 -0.4 1.6
C -0.3 2.5 0.2
C -0.2 -2.0 -1.7
F -0.1 -1.5 -2.9
F -1.5 -2.5 -1.6
F 0.6 -3.0 -1.5
C -0.9 1.3 0.2
C -1.7 0.8 1.5
C -0.9 0.3 -0.9
H -0.2 -1.3 0.3
H 1.8 -0.2 -1.8
H 1.0 -0.9 1.7
H 2.8 -1.0 2.0
H 2.0 0.6 2.0
H -0.3 3.1 1.0
H 0.2 2.8 -0.7
H -1.3 -0.1 1.8
H -1.6 1.6 2.2
H -2.7 0.7 1.2
H -0.6 0.8 -1.8
H -1.9 -0.1 -1.1

Changing bonds at start, saddle and product (Å; atoms numbered as listed): N3–C5 1.46, 1.96, 3.73; C1–C12 4.95, 2.14, 1.54